Easiest reactions found, calculated (gas phase, no zero-point energy; reactants and products apart; closed-shell steps only; ±0.6 kcal/mol)

Reactions of CN=C(F)F.NCNOC=O

| product | barrier (kcal/mol) | reaction energy (kcal/mol) |
|---|---|---|
| CNC(F)(F)N(CN)OC=O | 37 | -22 |
| CN(C=O)C(F)(F)ONCN | 43 | -22 |
| C=NC(F)(F)OCONCN | 50 | 2 |
| C=NC(F)(F)C(O)ONCN | 53 | -3 |

Reactions of CC1(CN)C=CN1

| product | barrier (kcal/mol) | reaction energy (kcal/mol) |
|---|---|---|
| C/C(=C/C=N)CN | 30 | -17 |
| CC1(CN)CC=N1 | 47 | -10 |
| C=N.CC1=CCN1 | 56 | 23 |
| C[C@@]12CN[C@@H](C1)N2 | 60 | -8 |

Reactions of C1CC2(C1)NO2.CCC1(F)NO1

| product | barrier (kcal/mol) | reaction energy (kcal/mol) |
|---|---|---|
| CCC(O)(F)N=O.N=C1CCC1 | 52 | -47 |

Reactions of CC(=O)N(O)C#CO

| product | barrier (kcal/mol) | reaction energy (kcal/mol) |
|---|---|---|
| C=C=O.OC=C=NO | 44 | 17 |
| CC(=O)[N+]([O-])=C=CO | 50 | 5 |
| CC(=O)N=C=C(O)O | 51 | -42 |
| CC(=O)[N+](O)=C=C[O-] | 55 | -2 |
| CC(=O)N=C=C=O.O | 61 | -26 |

Reactions of C[C@@H]1N[C@H](C[SiH3])N[C@@]1(C)CN

| product | barrier (kcal/mol) | reaction energy (kcal/mol) |
|---|---|---|
| C[C@H](/N=C/C[SiH3])[C@@](C)(N)CN | 62 | 8 |
| C[C@@H]1N=CN[C@@]1(C)CN.C[SiH3] | 68 | 6 |
| C[SiH2][NH+]1[CH-]NC(C)(CN)C1C | 102 | 43 |
| C/C=N/[C@H](C[SiH3])N[C@@H](C)CN | 106 | 12 |

Reactions of CC(C)=NC(Cl)Br

| product | barrier (kcal/mol) | reaction energy (kcal/mol) |
|---|---|---|
| CC(C)(Br)/N=C/Cl | 26 | -6 |
| CC(C)(Cl)/N=C/Br | 32 | -5 |
| Br.C=C(C)/N=C\Cl | 35 | 16 |
| C=C(C)NC(Cl)Br | 66 | 2 |